Substitution at carbon, calculated reaction energy (electronic energies, gas phase; relative to the pair in contact; products in contact; closed-shell steps only; from a machine-learned potential, ±2 kJ/mol)

reaction energy in kJ/mol
C=[N+]([O-])[O-].CCCS → C=[N+]([O-])OCCC.[SH-]: +63
C=[N+]([O-])[O-].CSC1CO1 → C[S-].O=[N+]([O-])CC1CO1: -6
C=[N+]([O-])[O-].CCCS → CCCC[N+](=O)[O-].[SH-]: -51
C=[N+]([O-])[O-].CCCS → O=N[O-].[CH2-][SH+]CCC: +144